Calculated start, saddle point and product (gas phase, no zero-point energy; ±1.8 kJ/mol)

CC(C=O)CN → C/C=C\O.C=N

Reactant (Å):
C 1.326 0.525 -0.626
C 0.122 -0.397 -0.597
C 0.293 -1.533 0.374
O 1.192 -1.628 1.175
C -1.195 0.331 -0.259
N -1.235 1.037 1.012
H 1.519 0.944 0.360
H 2.223 -0.015 -0.923
H 1.163 1.340 -1.330
H -0.025 -0.859 -1.581
H -0.505 -2.299 0.341
H -1.400 1.051 -1.051
H -2.016 -0.388 -0.271
H -0.537 1.768 1.039
H -1.039 0.416 1.785

Transition state (Å), 180 kJ/mol above it:
C 1.339 0.476 -0.835
C 0.374 -0.669 -0.823
C 0.121 -1.430 0.293
O 0.392 -1.056 1.503
C -1.456 0.553 0.079
N -0.984 0.912 1.248
H 1.534 0.827 0.176
H 2.295 0.162 -1.255
H 0.982 1.311 -1.441
H 0.058 -1.079 -1.775
H -0.470 -2.341 0.167
H -1.412 1.205 -0.783
H -2.147 -0.276 0.042
H -0.400 1.740 1.187
H -0.340 -0.039 1.666

Product (Å), at +93 kJ/mol:
C 1.462 -0.098 -1.238
C 0.953 -1.493 -1.041
C 0.094 -1.897 -0.102
O -0.503 -1.154 0.864
C -1.926 1.767 1.110
N -0.660 1.655 1.125
H 1.178 0.564 -0.423
H 2.550 -0.091 -1.307
H 1.078 0.337 -2.163
H 1.303 -2.259 -1.718
H -0.210 -2.933 -0.039
H -2.455 2.691 1.334
H -2.517 0.891 0.862
H -0.210 2.533 1.374
H -0.255 -0.215 0.812

Changing bonds at start, saddle and product (Å; atoms numbered as listed): C2–C5 1.54, 2.38, 4.85; N6–H15 1.01, 1.22, 1.94; O4–H15 3.09, 1.26, 0.97